Computed reactions, easiest found (electronic energies, gas phase; relative to the pair in contact; products in contact; closed-shell steps only; ±0.9 kcal/mol)

reactant: C=[N+]([O-])O.O=P([O-])(O)OCCCl
product: O=NCOP(=O)(O)OCCCl.[OH-]
reaction energy: 37.2 kcal/mol
barrier: 43.8 kcal/mol